Computed reactions and barriers (electronic energies, gas phase; relative to the pair in contact; products in contact; closed-shell steps only; ±2 kJ/mol)

C=[NH2+:2].ClCC1C[NH:1]1 → C=[NH:2].ClCC1C[NH2+:1]1 (hydrogen transfer between molecules): broken N2–H3; formed N1–H3; activation energy 4 kJ/mol, ΔE -4 kJ/mol

---

C1NC1[CH2:1][CH3:2].C[C:3]#[O+:4] → C/[C:3]([CH2:1]C1CN1)=[O+:4]\[CH3:2] (two become one): broken C1–C2; formed C1–C3, C2–O4; activation energy 262 kJ/mol, ΔE -89 kJ/mol

---

[Br-:5].[CH2:1]1[NH:2][CH:3]1[F:4] → [CH2:1]([CH:3]=[NH:2])[Br:5].[F-:4] (exchange): broken C1–N2, C3–F4; formed C1–Br5; activation energy 149 kJ/mol, ΔE 92 kJ/mol

C1N[CH:1]1[F:2].[Br-:3] → C1N[CH:1]1[Br:3].[F-:2] (substitution at carbon): broken C1–F2; formed C1–Br3; activation energy 241 kJ/mol, ΔE 181 kJ/mol

---

C1N[C@@H]1[C@@H:1]1C[O:2]1.[F-:3] → C1N[C@@H]1[C@@H:1](C[O-:2])[F:3] (two become one): broken C1–O2; formed C1–F3; activation energy 41 kJ/mol, ΔE -48 kJ/mol

C1N[C@@H:1]1[C@@H:2]1C[O:3]1.[F-:4] → C1N/[C:1]1=[CH:2]\C[O-:3].[FH:4] (exchange): broken C1–H5, C2–O3; formed H5–F4; activation energy 76 kJ/mol, ΔE 47 kJ/mol

---

C1N[C@@H]1[C@@H]1C[O:1]1.C=[O+:2][CH3:3] → C1N[C@@H]1[C@@H]1C[O+:1]1[CH3:3].C=[O:2] (substitution at carbon): broken O2–C3; formed O1–C3; activation energy 40 kJ/mol, ΔE -39 kJ/mol

---

C1NC1[CH2:1][Cl:2].[Br-:3] → C1NC1[CH2:1][Br:3].[Cl-:2] (substitution at carbon): broken C1–Cl2; formed C1–Br3; activation energy 97 kJ/mol, ΔE 48 kJ/mol

N1[CH2:1][CH:2]1[CH2:3][Cl:4].[Br-:5] → N([CH2:1][Br:5])[CH:2]=[CH2:3].[Cl-:4] (exchange): broken C1–C2, C3–Cl4; formed C1–Br5; activation energy 194 kJ/mol, ΔE -36 kJ/mol

C1[NH:1][CH:2]1[CH2:3][Cl:4].[Br-:5] → C([NH:1][Br:5])[CH:2]=[CH2:3].[Cl-:4] (exchange): broken N1–C2, C3–Cl4; formed N1–Br5; activation energy 202 kJ/mol, ΔE 82 kJ/mol